Isomers by computed energy, eV (electronic energies, gas phase; best shapes found)

isomer,energy
CC/C=C(\F)C(=N)Br,0.00
C=C/C=C(/F)C(N)Br,0.24 ± 0.02
N/C(Br)=C(/F)C1CC1,0.68 ± 0.02

isomer,energy
CCCN(B=O)CN,0.00
CCC(B=O)NCN,0.68 ± 0.03
CCC(BO)/N=C/N,0.68 ± 0.03
CCC1[NH2+]CN=[B-]1O,1.12 ± 0.03
CCC1B(O)N1CN,1.19 ± 0.03

isomer,energy
CC1=NC(C)(F)NC1,0.00
CC1=NCC(F)NC1,0.36 ± 0.02
C/N=C(/C)C/N=C\F,1.24 ± 0.02
C=NC(C)C/N=C\F,1.24 ± 0.02
C/N=C(/C)C/N=C/F,1.30 ± 0.02
C[C@]12CN1[C@@H](F)CN2,1.31 ± 0.02

isomer,energy
C=C(C(N)O)C(O)O,0.00
C[C@]1([C@H](N)O)O[C@H]1O,0.31 ± 0.02
C[C@]1(C(O)O)O[C@H]1N,0.37 ± 0.02

isomer,energy
O=C1O[C@@]2(CC[C@H]2Br)C[C@@H]1F,0.00
C=C/C(=C/Br)OC(=O)C(C)F,0.69 ± 0.03
C[C@H](F)C(=O)OC1=CC[C@H]1Br,0.92 ± 0.03

isomer,energy
ONC1=CC(O)(F)CO1,0.00
[O-][N+]#CCC(O)(F)CO,0.28 ± 0.03
OCC(O)(F)C=C=NO,0.73 ± 0.03

isomer,energy
CN/N=C/C(C)C(C)=O,0.00
C/N=N/CC(C)C(C)=O,0.03 ± 0.03
C=NNCC(C)C(C)=O,0.08 ± 0.03
C/N=N/C/C(C)=C(/C)O,0.42 ± 0.03
C=C1ON(C)NCC1C,1.63 ± 0.03
C=NN(C)O/C(C)=C\C,2.09 ± 0.03

isomer,energy
C=CC(=O)F,0.00
O=C=CCF,0.82 ± 0.02
FC1=CCO1,1.80 ± 0.02
C=C=C(O)F,1.86 ± 0.02
O=C1CC1F,2.01 ± 0.02

isomer,energy
CCO/C(N)=C/C(P)=N\O,0.00
CCOC(N)CC(=P)N=O,0.84 ± 0.03
CCOC(N)/C=C(/P)N=O,1.13 ± 0.03
CCOC(N)/C=C(/[PH-])[NH+]=O,1.71 ± 0.09

isomer,energy
CC1=C(Cl)N(C)CCS1,0.00
C=CSC(C)/C(Cl)=N/C,0.31 ± 0.03
C=CS/C(C)=C(/Cl)NC,0.56 ± 0.03
CC(=S)C1(Cl)CCN1C,0.62 ± 0.03
C=CN(C)C(Cl)C(C)=S,0.66 ± 0.03